Computed activation energies (gas phase, electronic energies; relative to separate molecules; ±1.1 kcal/mol)

**C=C/C=C\OC.CCC(=O)OP(=O)(O)O**

| product | barrier (kcal/mol) | kind |
|---|---|---|
| CCC(=O)OP(=O)(O)OC/C=C/COC | 40.3 | addition |